Calculated reactions, lowest barriers found (gas phase, no zero-point energy; closed-shell steps only; ±0.5 kcal/mol)

Reactant: C=CCOC(=O)Cc1ccccc1
Product: OC1(Cc2ccccc2)CC=CO1
Barrier: 75.9 kcal/mol
Reaction energy: 1.9 kcal/mol

Reactant: C=CCOC(=O)Cc1ccccc1
Product: C=CCO[C@H]1C=C2C=CC=C[C@H]2O1
Barrier: 91.4 kcal/mol
Reaction energy: 51.3 kcal/mol